Calculated relative energies of isomers, kJ/mol (gas phase, electronic energies; best shapes found; from a machine-learned potential, ±1.8 kJ/mol)

isomer,energy
N=C=NCCF,0
NC1=NCC1F,24
N=C1NCC1F,25
C=N/C(N)=C/F,41
NC1=C(F)CN1,96